Isomers, calculated energies in eV (gas phase, electronic energies; best shapes found; from a machine-learned potential, ±0.02 eV)

| isomer | energy |
|---|---|
| C=NC(O)(O)C(F)=S | 0.00 |
| CN(O)C(=O)C(F)=S | 0.97 |
| CNOC(=O)C(F)=S | 1.09 |
| C/[N+]([O-])=C(/O)C(F)=S | 1.25 |
| C/[N+]([O-])=C(\O)C(F)=S | 1.48 |
| CN1OC1(O)C(F)=S | 1.81 |